Calculated barriers (electronic energies, gas phase; closed-shell steps only)

**COCC#COC1CC1**

| product | barrier (kJ/mol) |
|---|---|
| C1=CC1.COCC=C=O | 193 ± 2 |
| C=C=COC1CC1.C=O | 194 ± 2 |
| COC[C@@H]1[C]O[C@H]2C[C@H]21 | 252 ± 2 |
| C=C(C)OC#CCOC | 301 ± 8 |
| C1=CC1.COCC#CO | 333 ± 2 |

**C[C@@H]1SCC2=NOSN[C@@]21F**

| product | barrier (kJ/mol) |
|---|---|
| CC1SCC2=NOSN=C21.F | 214 ± 3 |
| C[C@@H]1SC[C@@H](N=O)[C@]1(F)N=S | 320 ± 3 |
| CCSCC1=NOSN=C1F | 425 ± 3 |

**N#CNCC(N)OP**

| product | barrier (kJ/mol) |
|---|---|
| N#CNCC=N.OP | 175 ± 2 |
| C=C(N)OP.N=C=N | 261 ± 2 |
| N=C1NCC(OP)N1 | 294 ± 2 |
| NC1(OP)CN[C]N1 | 309 ± 2 |

**C=C1CC(F)CC=C1C**

| product | barrier (kJ/mol) |
|---|---|
| CC1=C(C)CC(F)C=C1 | 280 ± 3 |
| CC1=C2C[C@@H](F)C[C@H]1C2 | 339 ± 3 |
| C=C1[C@@H]2[C@H](F)CC[C@]12C | 350 ± 9 |

**CC1OC=C1C(C)(C)C**

| product | barrier (kJ/mol) |
|---|---|
| C/C=C(/C=O)C(C)(C)C | 115 ± 2 |
| C[C@@H]1O[C][C@@H]1C(C)(C)C | 267 ± 2 |

**C[C@@]1(Cl)CO[C@]1(N)[C@](F)(P)Cl**

| product | barrier (kJ/mol) |
|---|---|
| C[C@@]1(Cl)COC(=N)[C@@]1(F)P.Cl | 209 ± 3 |
| C/C(Cl)=C(\N)C(F)(P)Cl.C=O | 212 ± 3 |
| C[C@@]1(Cl)CO[C@]1(N)C(F)=P.Cl | 216 ± 3 |
| C=C(C)Cl.NC(=O)C(F)(P)Cl | 246 ± 3 |
| C[C@@](Cl)(CO)C(=N)[C@](F)(P)Cl | 253 ± 3 |
| C[C@@]1(Cl)CO[C@]1(N)C(=P)Cl.F | 255 ± 3 |
| CC1=CO[C@]1(N)[C@](F)(P)Cl.Cl | 290 ± 3 |

**COC#C[C@@H]1N[C@H]2[C@H](F)[C@H]21**

| product | barrier (kJ/mol) |
|---|---|
| COC1=C=CN[C@H]2[C@H](F)[C@@H]12 | 253 ± 9 |

**C=C1C(=C)C1(C)Br**

| product | barrier (kJ/mol) |
|---|---|
| C=C1C(C)=C1CBr | 193 ± 9 |
| Br.C=C1C(=C)C1=C | 217 ± 9 |
| C=C=C(C)C(=C)Br | 228 ± 2 |